Calculated relative energies of isomers, kcal/mol (electronic energies, gas phase; best shapes found; from a machine-learned potential)

C=C(N)C(Br)C#N  0.0
N#C[C@@H](Br)[C@H]1CN1  16.5 ± 0.5
[CH2-]/[NH+]=C/C(Br)C#N  32.8 ± 0.6
N=C1[C@@H](Br)[C@H]2CN12  33.2 ± 0.5

C=C(NC)C(=O)F  0.0
CN[C]/C=C(\O)F  41.6 ± 0.5
CNC1=CC1(O)F  49.7 ± 0.5

CC1C[SiH2]CC(=O)C1  0.0
C/C=C/[SiH2]CC(C)=O  16.9 ± 0.6
C=CC[SiH2]CC(C)=O  18.2 ± 0.6
C/C=C\[SiH2]CC(C)=O  18.8 ± 0.6
C=C1C[SiH2]CC(C)O1  21.6 ± 0.6
C=C(O)C[SiH2]/C=C/C  30.1 ± 0.6
C=CC[SiH2]CC(=C)O  31.4 ± 0.6

COC1CC(C)=NO1  0.0
CC1=NOCOCC1  9.3 ± 0.6
CO/C=C/C(C)=[NH+]/[O-]  23.1 ± 0.6
COC/C=C(/C)N=O  35.2 ± 0.6

C[C@@H]1[C@@H]2CP(C)[C@@]1(C)CP2  0.0
CC[C@@H]1CP(C)[C@]2(C)CP12  6.0 ± 0.7
CCC1CP(C)C(C)=CP1  11.8 ± 0.7
CC/C=P\C=C(\C)P(C)C  30.5 ± 0.7
CCC(C)/P=C\C(C)=P\C  34.2 ± 0.7
CCC1CP2(C)=C(C)CP12  50.7 ± 0.7

C=CC(=O)Br  0.0
C=C(Br)C=O  10.4 ± 0.3
Br[C@@]12C[C@@H]1O2  70.0 ± 0.3

CCS/C=C/C=O  0.0
CC/C(C=S)=C\O  0.6 ± 0.5
CCSC=C=CO  24.7 ± 0.5
C#CC(O)SCC  30.3 ± 0.5

C1C[C@@H]2CC[C@H](O1)O2  0.0
O=CC1CCCCO1  4.4 ± 0.3
C1C[C@@H]2C[C@@H](CO2)O1  7.2 ± 0.3
C[C@@H]1O[C@@H]2CO[C@H]1C2  10.3 ± 0.3
OCC1C=CCCO1  13.0 ± 0.3
OCC1CC=CCO1  13.1 ± 0.3
OCCC1CC=CO1  13.8 ± 0.3
OCCC1C=CCO1  16.4 ± 0.4
C=C[C@@H]1C[C@H](O)CO1  16.9 ± 0.3
OC[C@@H]1C[C@H]2C[C@H]2O1  23.3 ± 0.3

C=C=C=NC(C)=S  0.0
C=C=C/N=C1\CS1  5.1 ± 0.5
CC1=NC#CCS1  13.9 ± 0.5
C#C[C]/N=C(/C)S  25.4 ± 0.5

CN(C)C1=CCCCC1  0.0
C=CCC(C=C)N(C)C  28.7 ± 0.6
CN(C)[C@@H]1C[C@@H]2CC[C@@H]21  33.0 ± 0.6